Computed reactions, easiest found (gas phase, electronic energies; relative to separate molecules; closed-shell steps only; machine-learned potential)

reaction, barrier, reaction energy (kcal/mol)
Cl.S=C=NCc1cccs1>>S/C(Cl)=N/Cc1cccs1  26.7 ± 0.7  +1.0 ± 0.7
Nc1ccc(CN=C=S)cc1>>N=C1C=CC(CN=C=S)=CC1  81.0 ± 0.8  +27.4 ± 0.8
Nc1ccc(CN=C=S)cc1>>S=C=NCC1=C[C@H]2N[C@H]2C=C1  89.4 ± 2.2  +43.9 ± 0.8
Nc1ccc(CN=C=S)cc1>>NC1=CC/C(=C\N=C=S)C=C1  99.4 ± 0.8  +24.6 ± 0.8
CC(=O)CCN=C=S.CN(C)C>>CN(C)CC1(C)CCN=C(S)O1  76.5 ± 0.9  -11.6 ± 0.9